CC(=O)OCC(N)=O with 6 partners: lowest calculated barriers found (gas phase, electronic energies; reactants and products apart; closed-shell steps only; from a machine-learned potential, ±0.7 kcal/mol)

- formonitrile oxide → CC(=O)OCC(=N)O/C=N\O (barrier 12 kcal/mol, reaction energy -12 kcal/mol)
- water → CC(=O)OCC(N)(O)O (barrier 41 kcal/mol, reaction energy 3 kcal/mol)
- 1,3-butadiene → C=CC(C)OC(=C)OCC(N)=O (barrier 48 kcal/mol, reaction energy 14 kcal/mol)
- hydrogen chloride → CC(=O)Cl.NC(=O)CO (barrier 29 kcal/mol, reaction energy 10 kcal/mol)
- vinyl alcohol → CC(O)(CC=O)OCC(N)=O (barrier 25 kcal/mol, reaction energy -9 kcal/mol)
- phosphine → CC(O)(P)OCC(N)=O (barrier 59 kcal/mol, reaction energy 4 kcal/mol)